Calculated reactions, lowest barriers found (gas phase, electronic energies; products apart, ions in contact; from a machine-learned potential, ±3 kJ/mol)

From C#CS[C@](N)(NC)[C@@H](C)C=C

| product | barrier (kJ/mol) | reaction energy (kJ/mol) |
|---|---|---|
| C#C[S-].C=CC(C)/C(N)=[NH+]/C | 16 | +7 |
| C#CSC(=N)NC.C/C=C/C | 216 | +23 |
| C#C[S-].C=CC(C)C(=N)[NH2+]C | 229 | +56 |